Isomers by computed energy, kcal/mol (electronic energies, gas phase; best shapes found; machine-learned potential, ±0.5 kcal/mol)

| isomer | energy |
|---|---|
| CO/C(C)=N/C(C)C | 0.0 |
| CO/C(C)=N\C(C)C | 4.6 |
| CC(C)N(C)CC=O | 10.8 |
| COCCN=C(C)C | 15.3 |
| COC1CN1C(C)C | 28.8 |

| isomer | energy |
|---|---|
| NOC(=O)C(N)=O | 0.0 |
| NOC(=O)NC=O | 2.7 |
| N=COC(=O)ON | 17.6 |
| NOC(=O)/C=[NH+]/[O-] | 57.9 |
| NOC(=O)C1NO1 | 69.3 |
| NO/C(O)=C1/NO1 | 108.7 |

| isomer | energy |
|---|---|
| CC1CN=C=PC1 | 0.0 |
| C[C@H]1CPC2=N[C@H]21 | 12.2 |
| C[C@H]1CP=C2N[C@H]21 | 21.2 |

| isomer | energy |
|---|---|
| CS/N=C(/C)C1CC1 | 0.0 |
| C=CCC1CN1SC | 19.1 |
| CSNCC=C1CC1 | 25.2 |
| CSN1CC1C1CC1 | 25.4 |